Calculated start, saddle point and product (gas phase, electronic energies; ±0.6 kcal/mol)

C/C(=C/O)NC(N)O → C/C(=C/[O-])NC=[NH2+].O (loss of water)

Reactant (Å):
C -0.80 -1.90 0.97
C -0.33 -0.47 0.94
C -0.82 0.45 1.77
O -0.46 1.75 1.84
N 0.72 -0.16 0.01
C 0.35 0.50 -1.21
N 1.41 0.29 -2.15
O 0.16 1.88 -0.86
H -1.54 -2.04 1.75
H 0.04 -2.57 1.17
H -1.24 -2.19 0.02
H -1.59 0.19 2.48
H 0.03 1.96 1.03
H 1.24 -0.99 -0.23
H -0.59 0.13 -1.64
H 1.17 0.69 -3.05
H 2.24 0.75 -1.82
H -0.53 2.25 -1.42

Transition state (Å), 22.3 kcal/mol above it:
C -0.68 -2.09 1.16
C -0.43 -0.66 0.85
C -0.98 0.38 1.53
O -0.79 1.66 1.38
N 0.51 -0.43 -0.21
C 0.27 0.30 -1.28
N 1.14 0.32 -2.32
O 0.54 2.22 -0.53
H -1.36 -2.17 2.01
H 0.24 -2.62 1.43
H -1.12 -2.63 0.32
H -1.68 0.10 2.31
H -0.11 1.97 0.47
H 1.47 -0.73 -0.07
H -0.77 0.54 -1.48
H 0.97 1.08 -2.95
H 2.11 0.29 -2.05
H 0.13 2.98 -0.94

Product (Å), at 10.0 kcal/mol:
C -0.72 -2.34 1.31
C -0.42 -0.97 0.80
C -0.87 0.22 1.31
O -0.58 1.39 0.90
N 0.55 -0.86 -0.24
C 0.44 0.11 -1.10
N 1.42 0.60 -1.86
O -0.06 2.92 -1.25
H -1.40 -2.26 2.16
H 0.17 -2.87 1.65
H -1.21 -2.97 0.56
H -1.55 0.12 2.17
H -0.28 2.48 -0.40
H 1.47 -1.27 -0.09
H -0.55 0.52 -1.25
H 1.22 1.52 -2.22
H 2.37 0.43 -1.59
H -0.56 3.73 -1.25

Bond lengths, start to saddle to product (Å; atoms in order): O4–H13 0.97, 1.18, 1.72; C6–O8 1.43, 2.08, 2.86; O8–H13 1.90, 1.22, 0.98


N=C1CC1OC(=S)S → N=C1CC1O.S=C=S

Reactant (Å):
N -2.48 -0.13 1.04
C -1.45 -0.48 0.40
C -0.77 -0.95 -0.82
C -0.00 -0.60 0.47
O 0.72 0.61 0.50
C 1.95 0.58 -0.02
S 2.71 -0.71 -0.66
S 2.71 2.15 0.05
H -3.31 -0.25 0.46
H -0.68 -0.24 -1.63
H -0.80 -1.99 -1.10
H 0.47 -1.41 1.01
H 1.69 2.78 0.63

Transition state (Å), 40.1 kcal/mol above it:
N -2.36 0.26 1.11
C -1.40 -0.27 0.49
C -0.82 -1.08 -0.59
C 0.06 -0.34 0.44
O 0.72 0.82 -0.02
C 2.19 0.66 -0.47
S 2.61 -0.55 -1.44
S 2.84 1.97 0.37
H -3.25 -0.02 0.70
H -0.82 -0.66 -1.59
H -0.84 -2.16 -0.53
H 0.62 -0.93 1.16
H 1.21 1.67 0.67

Product (Å), at -6.2 kcal/mol:
N -2.64 -0.29 1.16
C -1.56 -0.45 0.53
C -0.80 -0.90 -0.66
C -0.14 -0.12 0.49
O 0.25 1.19 0.21
C 3.35 0.63 -0.59
S 2.95 -0.73 -1.23
S 3.76 1.98 0.04
H -3.41 -0.72 0.66
H -0.96 -0.35 -1.57
H -0.53 -1.94 -0.76
H 0.55 -0.68 1.11
H -0.06 1.76 0.92

Bond lengths, start to saddle to product (Å; atoms in order): O5–C6 1.34, 1.54, 3.25; S8–H13 1.34, 1.69, 3.92; O5–H13 2.38, 1.20, 0.96


C[C@H](C(=N)CP)[C@@H](C)O → C=CC(C)C(=N)CP.O (loss of water)

Reactant (Å):
C 0.11 1.58 -1.59
C 0.99 0.71 -0.71
O 2.31 1.25 -0.64
C 0.47 0.64 0.73
C 1.49 -0.01 1.66
C -0.85 -0.08 0.79
N -1.88 0.58 1.16
C -0.91 -1.55 0.43
P -1.64 -1.78 -1.27
H -0.91 1.20 -1.63
H 0.09 2.59 -1.20
H 0.50 1.60 -2.61
H 1.04 -0.30 -1.12
H 2.61 1.42 -1.53
H 0.28 1.66 1.06
H 1.08 -0.11 2.67
H 2.39 0.59 1.71
H 1.79 -1.00 1.31
H -2.70 -0.03 1.19
H -1.49 -2.08 1.18
H 0.09 -1.98 0.41
H -2.96 -1.44 -0.93
H -1.88 -3.17 -1.15

Transition state (Å), 69.7 kcal/mol above it:
C -0.10 1.63 -1.53
C 0.64 0.73 -0.73
O 2.12 1.95 -0.59
C 0.33 0.56 0.73
C 1.49 -0.02 1.53
C -0.93 -0.28 0.86
N -1.95 0.26 1.38
C -0.90 -1.72 0.38
P -1.43 -1.84 -1.41
H -0.93 2.14 -1.07
H 1.10 2.28 -1.29
H -0.18 1.41 -2.59
H 1.19 -0.08 -1.21
H 2.88 1.70 -1.14
H 0.06 1.54 1.12
H 1.18 -0.21 2.56
H 2.31 0.69 1.53
H 1.85 -0.96 1.10
H -2.73 -0.40 1.43
H -1.55 -2.32 1.01
H 0.11 -2.13 0.44
H -2.77 -1.42 -1.21
H -1.76 -3.21 -1.38

Product (Å), at 11.7 kcal/mol:
C 0.23 1.61 -1.68
C 0.39 0.55 -0.89
O 3.15 2.39 -0.16
C -0.01 0.51 0.56
C 1.17 0.08 1.45
C -1.19 -0.41 0.77
N -2.23 0.06 1.34
C -1.08 -1.85 0.30
P -1.97 -2.05 -1.33
H -0.22 2.52 -1.31
H 2.41 2.12 -0.71
H 0.53 1.59 -2.72
H 0.85 -0.35 -1.30
H 3.78 2.78 -0.77
H -0.35 1.50 0.86
H 0.85 0.02 2.49
H 1.98 0.79 1.36
H 1.55 -0.90 1.15
H -2.94 -0.66 1.44
H -1.50 -2.51 1.05
H -0.04 -2.13 0.13
H -3.28 -1.89 -0.81
H -2.05 -3.47 -1.29

Bond lengths, start to saddle to product (Å; atoms in order): C1–H11 1.09, 1.38, 2.43; C2–O3 1.43, 1.92, 3.39; O3–H11 2.66, 1.28, 0.96